Isomers, calculated energies in kcal/mol (gas phase, no zero-point energy; best shapes found; machine-learned potential, ±0.6 kcal/mol)

| isomer | energy |
|---|---|
| C[C@@H]1C[C@@H]2C[SiH2]N=C21 | 0.0 |
| C[C@@H]1C=C[C@H]([SiH3])C1=N | 7.6 |
| CC(C#N)C/C=C/[SiH3] | 8.4 |
| CC1[C]N/C(=C\[SiH3])C1 | 42.1 |
| C=CC([SiH3])N=C=CC | 43.3 |

| isomer | energy |
|---|---|
| CC1=NC[Si@@H]2CS[C@H]1O2 | 0.0 |
| C[C@@]12CO[Si@@H](C=N1)CS2 | 2.0 |
| C[Si@@H]1C=N[C@@](C)(C=O)S1 | 7.6 |
| CC1(C=O)N=C[SiH2]CS1 | 37.3 |
| C/C(C=O)=N\C[SiH2]C=S | 54.8 |
| C=C(C=O)SC[SiH2]C=N | 56.1 |
| CC(=C/O)/N=C\[SiH2]C=S | 67.5 |
| C/C(C=O)=N/C=[SiH]\CS | 71.4 |

| isomer | energy |
|---|---|
| C=C(F)C#CC#CBNC | 0.0 |
| C=C(F)C1=C=C=CBNC1 | 8.1 |
| C=C(F)C#CC1=CB1NC | 8.2 |
| CNBC=C=C=C1C=C1F | 45.4 |

| isomer | energy |
|---|---|
| C#C/C(Br)=C(\C)CC(C)O | 0.0 |
| C=C=C(Br)C(=C)CC(C)O | 1.6 |
| C[C@@]12C[C@@H](O)CCC1=C2Br | 6.3 |
| C=C=C(Br)[C@@]1(C)C[C@@]1(C)O | 7.6 |
| C#C[C@@H](Br)[C@]1(C)C[C@H](C)O1 | 7.9 |

| isomer | energy |
|---|---|
| CSNC1=C(Br)SP(N)C1 | 0.0 |
| C=C(NSC)C1(Br)SP1N | 14.6 |
| C=C1[C-](Br)SP(N)[NH+]1SC | 53.4 |

| isomer | energy |
|---|---|
| BC1CN=C1C=C=O | 0.0 |
| BC1CNC1=C=C=O | 6.3 |
| B1OC#C[C@@H]2NC[C@@H]12 | 41.8 |